Easiest reactions found, calculated (gas phase, electronic energies; reactants and products apart; closed-shell steps only; machine-learned potential)

product, reaction energy, barrier (kcal/mol)

From C#CCC1CS1.CO
C=C(CC1CS1)OC	-36 ± 1	47 ± 1  (addition)
CO/C=C/CC1CS1	-32 ± 1	49 ± 1  (addition)
From C#[N+][O-].c1coc(C2CS2)c1
C1=NO[C@H]2C=C([C@H]3CS3)O[C@@H]12	-31 ± 1	15 ± 1  ([3+2] cycloaddition)
[O-]/N=C\[S+]1CC1c1ccco1	12 ± 1	18 ± 1  (addition)
[C-]#[N+]O.c1coc(C2CS2)c1	15 ± 1	56 ± 1  (hydrogen shift, carried by another molecule)
C1=NOCC(c2ccco2)S1	-39 ± 1	60 ± 1
From CC1CS1
C/C=C\S	3 ± 1	56 ± 2
C/C=C/S	3 ± 1	57 ± 2
C=C(C)S	2 ± 1	60 ± 2
C=CCS	5 ± 1	60 ± 1
CCC=S	2 ± 1	71 ± 2
From COC1=NCOC(OC)C1
CO/C=C\C(=N/CO)OC	21 ± 1	73 ± 1
CO/C=C/C(=N\CO)OC	17 ± 1	77 ± 1
CO.COC1C=C=NCO1	74 ± 1	87 ± 1  (loss of methanol)
COC1=CC(OC)OCN1	13 ± 1	92 ± 1
CO[C@]12CO[C@H](C1)OCN2	2 ± 1	95 ± 1